Addition, calculated barrier and reaction energy (gas phase, electronic energies; relative to separate molecules; closed-shell steps only; machine-learned potential)

(barrier, reaction energy; kcal/mol)
C#CCO.CN(C)C | CN(C)C/C=C\CO | 55.5 ± 0.6 | -40.1 ± 0.6
C#CB(O)O.NN | NN/C=C/B(O)O | 44.0 ± 0.5 | -34.7 ± 0.5
CCP(O)CS.CN=C=CON | CCP(CS)O/C(CON)=N\C | 26.5 ± 0.8 | -33.6 ± 0.8
C#CCOC.C=CC=C | C=CC(C)C=C=COC | 33.6 ± 0.4 | -26.2 ± 0.4
C#CN(C)C.c1c[nH]cn1 | CN(C)C#CC1C=NCN1 | 53.3 ± 0.7 | 3.9 ± 0.7
C#C.C=CC(=C)C | C=C=C(C)CC=C | 41.7 ± 0.3 | -24.2 ± 0.3